Calculated reactions and barriers (gas phase, no zero-point energy; reactants and products apart; closed-shell steps only)

CN/[CH:3]=[C:4](/N)S.O/C([CH3:1])=[CH:2]/Cl → CN[C@@H:3]([C@H:2](Cl)C(O)=[CH2:1])[C@H:4](N)S (addition): broken C1-H5; formed C2-C3, H5-C4; barrier 44 ± 1 kcal/mol, ΔE = -16 ± 1 kcal/mol

C/[C:1](O)=[CH:2]\Cl.CN/C=C(/N)[SH:3] → CN/C=C(/N)[S:3][C@H:2](Cl)[C@@H:1](C)O (addition): broken S3-H4; formed C1-H4, C2-S3; barrier 49 ± 2 kcal/mol, ΔE = -24 ± 1 kcal/mol

CC(C)/C(=[CH:1]\O)[CH2:2][N:3](C)[CH3:4] → CC(C)C([CH2:1]O)=[CH2:2].C[N:3]=[CH2:4] (fragmentation): broken C2-N3, C4-H5; formed C1-H5; barrier 60 ± 1 kcal/mol, ΔE = 19 ± 1 kcal/mol

CN(C)C/C(=C/[OH:3])[CH:2](C)[CH3:1] → CN(C)C/C(C=[O:3])=[CH:2]/C.[CH4:1] (loss of methane): broken C1-C2, O3-H4; formed C1-H4; barrier 66 ± 1 kcal/mol, ΔE = 10 ± 1 kcal/mol